[R]C=N with nitrone (addition): calculated barriers for 7 substituents R (electronic energies, gas phase; relative to separate molecules; lowest routes found; ±3 kJ/mol)

R = 4-pyridyl: C=[N+](C)[O-].N=Cc1ccncc1 → CN(O)CC(=N)c1ccncc1

| R | barrier (kJ/mol) | reaction energy (kJ/mol) |
|---|---|---|
| 4-pyridyl | 144 | -102 |
| isopropyl | 157 | -101 |
| tert-butyl | 157 | -98 |
| dihydroxyboryl | 158 | -99 |
| isopropenyl | 159 | -94 |
| carboxymethyl | 162 | -102 |
| 2-oxopropyl | 165 | -106 |